Easiest reactions found, calculated (electronic energies, gas phase; products apart; closed-shell steps only; from a machine-learned potential)

product, barrier, reaction energy (kcal/mol)

Start: C[C@H]1NOC[C@]1(C)N
CC(=N)C(C)(N)CO	70 ± 1	-35 ± 1
C=O.CC(=N)C(C)N	71 ± 1	-9 ± 1
CC1=CONC1C.N	75 ± 1	+13 ± 1
C=C(N)CO.CC=N	82 ± 2	-8 ± 1

Start: C[C@]1(SN)CC[C@@H]1/C=C/S
C=C(CC/C=C\CS)SN	45 ± 1	-2 ± 1
C=C(CC/C=C/CS)SN	50 ± 1	-1 ± 1
C[C@]1(SN)CC[C@@H]1CC=S	59 ± 1	-2 ± 1

Start: CCC(C)(C)[C@H](C)[C@@](C)(N)O
CCC(C)(C)C(C)C(C)=O.N	42 ± 1	+1 ± 1
CCC(C)(C)/C(C)=C(\C)N.O	53 ± 1	+14 ± 1
CC(N)=O.CCC(C)(C)CC	74 ± 1	-10 ± 1